Computed barriers and reaction energies (electronic energies, gas phase; products apart, ions in contact; closed-shell steps only)

CC(C)[C@@H](C)[C@:1]1([F:2])[C@H](O)[CH2:3]1 → CC(C)[C@@H](C)[C:1]1=[CH:3][C@H]1O.[FH:2] (loss of hydrogen fluoride): broken C1–F2, C3–H4; formed F2–H4; Ea = 3.20 ± 0.03 eV; energy change 1.29 ± 0.03 eV

CC(C)[C@@H](C)[C@@:1]1(F)[CH2:2][C@H:3]1O → CC(C)C(C)/[C:1](F)=[C:3](\O)[CH3:2] (rearrangement): broken C1–C2, C3–H4; formed C2–H4; Ea = 3.25 ± 0.03 eV; energy change -0.53 ± 0.03 eV

CC(C)[C@@H](C)[C@@:1]1(F)[CH2:2][C@H:3]1O → CC(C)[C@@H](C)[C@H:1](F)/[CH:2]=[CH:3]/O (rearrangement): broken C1–C3, C2–H4; formed C1–H4; Ea = 3.27 ± 0.09 eV; energy change -0.45 ± 0.03 eV

CC(C)[C@@H](C)[C@@:1]1([F:2])C[C@H:3]1O → CC(C)C(C)[C:1]1=[C:3](O)C1.[FH:2] (loss of hydrogen fluoride): broken C1–F2, C3–H4; formed F2–H4; Ea = 3.40 ± 0.03 eV; energy change 1.42 ± 0.03 eV

CC(C)[C@@H](C)[C@@]1(F)[CH2:1][C@H:2]1[OH:3] → CC(C)C(C)C1(F)[CH:1]=[CH:2]1.[OH2:3] (loss of water): broken C1–H4, C2–O3; formed O3–H4; Ea = 3.49 ± 0.03 eV; energy change 1.30 ± 0.03 eV

[O-][C:2](=[CH2:1])[F:3] → [FH:3].[O-][C:2]#[CH:1] (loss of hydrogen fluoride): broken C1–H4, C2–F3; formed F3–H4; Ea = 1.01 ± 0.01 eV; energy change 0.45 ± 0.01 eV

FC(=[CH2:1])[O-:2] → FC(=[CH-:1])[OH:2] ([1,3] hydrogen shift): broken C1–H3; formed O2–H3; Ea = 3.24 ± 0.01 eV; energy change 2.30 ± 0.01 eV

F[C:2](=[CH2:1])[O-:3] → F[CH:2]1[CH-:1][O:3]1 (rearrangement): broken C1–H4; formed C1–O3, C2–H4; Ea = 4.19 ± 0.09 eV; energy change 3.08 ± 0.01 eV

CC(C#[C:1][O:2]C#CC=[O:3])NN → CC(C#[C:1][O:3]C=C=C=[O:2])NN ([1,5] shift of a group): broken C1–O2; formed C1–O3; Ea = 3.13 ± 0.04 eV; energy change -1.00 ± 0.03 eV

CC1=C[C@:1](N)(F)[C@H:2]1O → CC(/C=[C:1](\N)F)=[CH:2]\O (ring opening): broken C1–C2; Ea = 1.46 ± 0.02 eV; energy change -0.11 ± 0.02 eV

CC1=C[C@:1]([NH2:2])([F:3])[C@H]1O → CC1=C[C:1](=[NH:2])C1O.[FH:3] (loss of hydrogen fluoride): broken C1–F3, N2–H4; formed F3–H4; Ea = 1.86 ± 0.03 eV; energy change 0.68 ± 0.02 eV

CC1=[CH:1][C@@:2](F)([NH2:3])[C@H]1O → CC(C(O)[C:2](F)=[NH:3])=[CH2:1] (rearrangement): broken C1–C2, N3–H4; formed C1–H4; Ea = 3.35 ± 0.03 eV; energy change -0.33 ± 0.02 eV

C[C:1]1=[CH:2][C@](N)(F)[C@H]1[OH:3] → C[C@@:1]12[C@@H]([C@@](N)(F)[CH2:2]1)[O:3]2 (rearrangement): broken O3–H4; formed C1–O3, C2–H4; Ea = 3.36 ± 0.03 eV; energy change 0.61 ± 0.02 eV